Computed activation energies (gas phase, electronic energies; relative to separate molecules; from a machine-learned potential)

reactant: CO/C(=C/[NH2:1])[C:2](C)(OC)[S:3]C
product: CO/C(C=[NH:1])=[C:2](\C)OC.C[SH:3]
bonds: broken N1–H4, C2–S3; formed S3–H4
barrier: 156 ± 3 kJ/mol

reactant: CO/C(=[CH:1]/N)[C:2](C)(OC)[S:3][CH3:4]
product: CO/C([CH2:1]N)=[C:2](/C)OC.[S:3]=[CH2:4]
bonds: broken C2–S3, C4–H5; formed C1–H5
barrier: 207 ± 3 kJ/mol

reactant: CO/C(=[CH:1]/N)[C:2](C)(SC)[O:3][CH3:4]
product: CO/C([CH2:1]N)=[C:2](/C)SC.[O:3]=[CH2:4]
bonds: broken C2–O3, C4–H5; formed C1–H5
barrier: 235 ± 4 kJ/mol

reactant: CO/C(=C/N)[C:1](SC)([CH3:2])[O:3]C
product: CO/C(=C/N)[C:1](SC)=[CH2:2].C[OH:3]
bonds: broken C1–O3, C2–H4; formed O3–H4
barrier: 285 ± 3 kJ/mol

* * *

reactant: CCC[C@@H:1]1C=N[CH2:2][C@H:3](C)[S:4]1
product: CCC/[CH:1]=C/N=[CH2:2].C[CH:3]=[S:4]
bonds: broken C1–S4, C2–C3
barrier: 225 ± 3 kJ/mol

reactant: C[C@H]1C[N:4]=C[C@@H:3]([CH2:2][CH2:1]C)S1
product: CC1C[NH:4]C=[CH:3]S1.C[CH:1]=[CH2:2]
bonds: broken C1–H5, C2–C3; formed N4–H5
barrier: 287 ± 3 kJ/mol

reactant: CCC[C@@H:1]1C=NC[C@H:2](C)[S:3]1
product: CCC[C:1](/C=N\C[CH2:2]C)=[S:3]
bonds: broken C1–H4, C2–S3; formed C2–H4
barrier: 320 ± 9 kJ/mol

reactant: CCC[C@@H:1]1C=N[CH2:2][C@H](C)[S:3]1
product: CCC/[CH:1]=C/N=[CH:2]\C(C)[SH:3]
bonds: broken C1–S3, C2–H4; formed S3–H4
barrier: 324 ± 9 kJ/mol

reactant: CCC[C@@H]1C=N[CH2:1][C@H:2](C)[S:3]1
product: CCCC(/C=N\[CH:1]=[CH:2]/C)[SH:3]
bonds: broken C1–H4, C2–S3; formed S3–H4
barrier: 337 ± 9 kJ/mol

* * *

reactant: CC1S/[C:3]1=[N:4]/Cl.C[N:1]=C(O)[OH:2]
product: C[C@H]1S[C@:3]1([N:1](C)C(O)=[O:2])[NH:4]Cl
bonds: broken O2–H5; formed N1–C3, H5–N4
barrier: 57 ± 3 kJ/mol

reactant: CC1S/[C:2]1=[N:3]/Cl.CN=C(O)[OH:1]
product: C/N=C(\O)[O:1][C@:2]1([NH:3]Cl)S[C@@H]1C
bonds: broken O1–H4; formed O1–C2, H4–N3
barrier: 170 ± 4 kJ/mol

* * *

reactant: F[CH:3]=C=[N:4]CCl.N[CH:1]=[C:2]=O
product: N[CH2:1][C:2](=O)[N:4](C#[C:3]F)CCl
bonds: broken C3–H5; formed C1–H5, C2–N4
barrier: 194 ± 3 kJ/mol

* * *

reactant: C=[C:1]=N/C=C\[CH3:2]
product: C=[CH:1]/N=C\C=[CH2:2]
bonds: broken C2–H3; formed C1–H3
barrier: 148 ± 2 kJ/mol

reactant: C/[CH:2]=C\N=C=[CH2:1]
product: C[CH:2]1[CH-][N+]#C[CH2:1]1
bonds: formed C1–C2
barrier: 255 ± 2 kJ/mol

reactant: C=[C:1]=N/C=[CH:2]\[CH3:3]
product: C=[C:1]1N=C[CH2:2][CH2:3]1
bonds: broken C3–H4; formed C1–C3, C2–H4
barrier: 305 ± 2 kJ/mol

* * *

reactant: O=C(Cl)/[N:3]=[N:4]/Br.S=[C:2]=C1NOC1=[CH2:1]
product: O=C(Cl)[N:3]1[CH2:1]C2=C(NO2)[C:2](=S)[N:4]1Br
bonds: formed C1–N3, C2–N4
barrier: 50 ± 4 kJ/mol

reactant: O=C(Cl)/[N:3]=[N:4]/Br.S=[C:2]=C1NOC1=[CH2:1]
product: O=C(Cl)[N:3]1[C:2](=S)C2=C(ON2)[CH2:1][N:4]1Br
bonds: formed C1–N4, C2–N3
barrier: 50 ± 4 kJ/mol